Computed reactant, transition state and product (gas phase, electronic energies; machine-learned potential, ±0.6 kcal/mol)

C#C[C@H]1OC[C@@H]1OCO → C#C[C@H]1OC[C@@H]1O.C=O (loss of formaldehyde)

Reactant (Å):
C -2.41 -0.84 1.91
C -1.76 -0.08 1.24
C -0.96 0.80 0.40
O -0.49 1.98 1.08
C 0.82 1.83 0.49
C 0.50 0.40 0.09
O 0.81 0.09 -1.24
C 0.58 -1.26 -1.55
O 1.49 -2.13 -0.93
H -2.99 -1.51 2.50
H -1.50 1.06 -0.51
H 1.61 1.99 1.22
H 0.95 2.49 -0.37
H 0.88 -0.35 0.78
H -0.41 -1.58 -1.20
H 0.64 -1.32 -2.63
H 2.36 -1.96 -1.30

Transition state (Å), 49.7 kcal/mol above it:
C -2.61 -0.57 1.69
C -1.83 0.10 1.07
C -0.86 0.87 0.31
O -0.32 2.01 1.02
C 1.02 1.68 0.58
C 0.55 0.29 0.15
O 0.91 -0.11 -1.15
C 0.53 -1.72 -1.50
O 1.77 -2.10 -1.44
H -3.31 -1.15 2.24
H -1.27 1.17 -0.66
H 1.74 1.74 1.40
H 1.33 2.30 -0.26
H 0.78 -0.50 0.87
H -0.17 -1.99 -0.70
H 0.05 -1.61 -2.48
H 1.84 -0.80 -1.19

Product (Å), at 9.8 kcal/mol:
C -2.25 -0.77 1.21
C -1.49 0.04 0.73
C -0.56 0.98 0.14
O -0.26 2.12 0.98
C 1.14 2.05 0.61
C 0.95 0.63 0.08
O 1.52 0.36 -1.16
C -0.27 -2.47 -1.07
O 0.93 -2.40 -0.88
H -2.93 -1.45 1.65
H -0.91 1.31 -0.85
H 1.80 2.20 1.46
H 1.37 2.75 -0.19
H 1.20 -0.13 0.82
H -0.85 -3.33 -0.70
H -0.82 -1.69 -1.60
H 1.56 -0.60 -1.26

Bond lengths, start to saddle to product (Å; atoms in order): O7–C8 1.41, 1.69, 3.36; O9–H17 0.96, 1.33, 1.95; O7–H17 2.56, 1.16, 0.97


CC1NC(C(=O)ON)=CCO1 → CC1=[NH+]/C(=C(\[O-])ON)CCO1 (hydrogen shift)

Reactant (Å):
C 0.48 -1.21 2.82
C 0.08 -1.08 1.37
N 0.45 0.21 0.84
C -0.03 0.42 -0.44
C 0.73 1.42 -1.22
O 1.77 1.92 -0.84
O 0.15 1.73 -2.40
N 0.88 2.69 -3.17
C -1.09 -0.25 -0.92
C -1.79 -1.24 -0.04
O -1.32 -1.21 1.30
H -0.02 -0.44 3.40
H 1.56 -1.08 2.92
H 0.20 -2.19 3.19
H 0.53 -1.88 0.76
H 1.41 0.49 0.96
H 1.42 2.11 -3.81
H 1.55 3.08 -2.52
H -1.45 -0.07 -1.92
H -2.86 -1.01 0.01
H -1.70 -2.25 -0.46

Transition state (Å), 47.0 kcal/mol above it:
C 0.64 -1.46 2.63
C -0.01 -0.93 1.39
N 0.39 0.30 0.92
C -0.05 0.53 -0.34
C 0.67 1.51 -1.12
O 1.55 2.23 -0.67
O 0.27 1.54 -2.41
N 0.98 2.51 -3.21
C -0.82 -0.57 -0.78
C -1.96 -0.99 0.13
O -1.40 -1.11 1.44
H 0.12 -1.12 3.52
H 1.68 -1.15 2.68
H 0.62 -2.55 2.61
H -0.00 -1.44 -0.04
H 1.21 0.78 1.25
H 1.59 1.92 -3.77
H 1.60 2.98 -2.53
H -1.00 -0.67 -1.85
H -2.74 -0.23 0.17
H -2.39 -1.95 -0.17

Product (Å), at 12.4 kcal/mol:
C 0.44 -0.97 3.03
C -0.05 -0.80 1.64
N 0.51 0.00 0.77
C 0.16 0.14 -0.56
C 0.84 1.18 -1.20
O 1.69 1.91 -0.67
O 0.45 1.35 -2.50
N 1.15 2.41 -3.17
C -0.90 -0.78 -1.05
C -1.83 -1.07 0.12
O -1.10 -1.54 1.27
H -0.34 -0.68 3.74
H 1.32 -0.36 3.20
H 0.68 -2.01 3.21
H -0.50 -1.73 -1.42
H 1.26 0.62 1.06
H 1.90 1.93 -3.65
H 1.61 2.91 -2.40
H -1.46 -0.32 -1.86
H -2.38 -0.18 0.41
H -2.53 -1.87 -0.10

Changing bonds at start, saddle and product (Å; atoms numbered as listed): C2–H15 1.10, 1.53, 3.23; C9–H15 2.84, 1.40, 1.09